Loss of hydrogen fluoride, calculated barrier and reaction energy (gas phase, no zero-point energy; products apart; closed-shell steps only; from a machine-learned potential, ±0.02 eV)

(barrier, reaction energy; eV)
- O[C@@H](CCl)[C@H](O)F → F.O=CC(O)CCl: 2.08, 0.49
- OCC(O)CC(F)F → F.OCC(O)/C=C/F: 3.00, 1.01
- CPC(N)F → C/P=C\N.F: 1.76, 0.44
- CPC(N)F → CPC=N.F: 1.85, 0.69
- C=C(C)C[C@H](O)[C@@H](O)F → C=C(C)CC(O)C=O.F: 2.10, 0.57
- O[C@@H](CF)[C@H](O)F → C=C(O)C(O)F.F: 2.97, 0.45